Calculated reactions and barriers (gas phase, no zero-point energy; products apart; closed-shell steps only; from a machine-learned potential)

reactant: N#CCc1c[cH:1]c([OH:2])s1
product: N#CCC1=C[CH2:1]C(=[O:2])S1
bonds: broken O2–H3; formed C1–H3
reaction energy: -6 ± 1 kcal/mol
barrier: 66 ± 1 kcal/mol

reactant: N#CCc1cc[c:2]([OH:3])[s:1]1
product: N#CC/C(=C/C=[C:2]=[O:3])[SH:1]
bonds: broken S1–C2, O3–H4; formed S1–H4
reaction energy: +21 ± 1 kcal/mol
barrier: 73 ± 1 kcal/mol

reactant: N#C[CH2:2]c1cc[c:1](O)s1
product: N#C/[CH:2]=C1\C=C[CH:1](O)S1
bonds: broken C2–H3; formed C1–H3
reaction energy: +7 ± 1 kcal/mol
barrier: 84 ± 1 kcal/mol

reactant: N#C[CH2:3][c:1]1ccc(O)[s:2]1
product: N#C[CH:3]=[C:1]=C/C=C(/O)[SH:2]
bonds: broken C1–S2, C3–H4; formed S2–H4
reaction energy: +42 ± 1 kcal/mol
barrier: 91 ± 1 kcal/mol

reactant: N#CC[c:2]1[cH:1]cc(O)[s:3]1
product: N#CC[CH:2]=[C:1]=CC(O)=[S:3]
bonds: broken C1–H4, C2–S3; formed C2–H4
reaction energy: +29 ± 1 kcal/mol
barrier: 96 ± 1 kcal/mol

reactant: N#CC[c:1]1ccc([OH:2])s1
product: N#CC[CH:1]1C=CC(=[O:2])S1
bonds: broken O2–H3; formed C1–H3
reaction energy: -8 ± 1 kcal/mol
barrier: 103 ± 1 kcal/mol

reactant: Clc1c[cH:1]c([OH:2])s1
product: ClC1=C[CH2:1]C(=[O:2])S1
bonds: broken O2–H3; formed C1–H3
reaction energy: -6 ± 1 kcal/mol
barrier: 66 ± 1 kcal/mol

reactant: Clc1cc[c:1]([OH:3])[s:2]1
product: Cl/C(=C/C=[C:1]=[O:3])[SH:2]
bonds: broken C1–S2, O3–H4; formed S2–H4
reaction energy: +22 ± 1 kcal/mol
barrier: 73 ± 1 kcal/mol

reactant: O[c:2]1[cH:1]cc(Cl)[s:3]1
product: O[CH:2]=[C:1]=CC(Cl)=[S:3]
bonds: broken C1–H4, C2–S3; formed C2–H4
reaction energy: +39 ± 1 kcal/mol
barrier: 76 ± 1 kcal/mol

reactant: Cl[c:1]1ccc([OH:2])s1
product: Cl[CH:1]1C=CC(=[O:2])S1
bonds: broken O2–H3; formed C1–H3
reaction energy: -8 ± 1 kcal/mol
barrier: 99 ± 1 kcal/mol

reactant: CSc1ccc(S([CH3:1])=[O:2])s1
product: CSc1ccc([S+]([CH2-:1])[OH:2])s1
bonds: broken C1–H3; formed O2–H3
reaction energy: +28 ± 1 kcal/mol
barrier: 51 ± 1 kcal/mol

reactant: CS[c:1]1ccc(S(C)=[O:2])s1
product: CS[C:1]12C=C[C-](S1)[S+](C)[O:2]2
bonds: formed C1–O2
reaction energy: +61 ± 1 kcal/mol
barrier: 65 ± 1 kcal/mol

reactant: CS(=O)[c:2]1cc[c:1](S[CH3:3])s1
product: CS(=O)[CH:2]1C=C[C:1]2(S1)S[CH2:3]2
bonds: broken C3–H4; formed C1–C3, C2–H4
reaction energy: +13 ± 1 kcal/mol
barrier: 86 ± 1 kcal/mol

reactant: CS[c:2]1[cH:1]cc(S(C)=O)[s:3]1
product: CS[CH:2]=[C:1]=CC(S(C)=O)=[S:3]
bonds: broken C1–H4, C2–S3; formed C2–H4
reaction energy: +45 ± 1 kcal/mol
barrier: 95 ± 1 kcal/mol

reactant: CS[c:3]1sc([S:4](C)=[O:5])[cH:1][cH:2]1
product: CS[C:3]1([CH:2]=[O:5])SC([S:4]C)=[CH:1]1
bonds: broken C1–C2, S4–O5; formed C1–C3, C2–O5
reaction energy: +10 ± 1 kcal/mol
barrier: 100 ± 1 kcal/mol

reactant: OCc1ccc(CC([CH3:1])=[O:2])s1
product: OCc1ccc(CC(=[CH2:1])[OH:2])s1
bonds: broken C1–H3; formed O2–H3
reaction energy: +12 ± 1 kcal/mol
barrier: 70 ± 1 kcal/mol

reactant: O=C(C[c:2]1cc[c:1](CO)s1)[CH3:3]
product: O=C1C[C:2]2(C=C[CH:1](CO)S2)[CH2:3]1
bonds: broken C3–H4; formed C1–H4, C2–C3
reaction energy: +23 ± 1 kcal/mol
barrier: 73 ± 1 kcal/mol

reactant: CC(=O)Cc1cc[c:1]([CH2:2][OH:3])s1
product: CC(=O)Cc1cc[cH:1]s1.[CH2:2]=[O:3]
bonds: broken C1–C2, O3–H4; formed C1–H4
reaction energy: +20 ± 1 kcal/mol
barrier: 82 ± 2 kcal/mol

reactant: OCc1[cH:1]cc(CC([CH3:3])=[O:4])[s:2]1
product: OC[C-]1[CH2:1]C=C2CC(=[CH2:3])[O:4][S+:2]21
bonds: broken C3–H5; formed C1–H5, S2–O4
reaction energy: +62 ± 1 kcal/mol
barrier: 100 ± 1 kcal/mol